Calculated reaction energies (electronic energies, gas phase; products apart; ±3 kJ/mol)

CCC1=C(F)C=C[CH2:1][O:2]1>>CCC(/C(F)=C\C=[CH2:1])=[O:2]
broken C1-O2
ΔE -15 kJ/mol

CC[C:1]1=C(F)C=C[CH2:2]O1>>CC[CH:1]1O[CH:2]=CC=C1F
broken C2-H3; formed C1-H3
ΔE -10 kJ/mol

C[CH2:1]C1=C(F)C=[CH:2]CO1>>C/[CH:1]=C1/OC[CH2:2]C=C1F
broken C1-H3; formed C2-H3
ΔE -2 kJ/mol

CC[C:1]1=C(F)C=[CH:2][CH2:3]O1>>CC[C@@:1]12O[C@@H:3]1[CH2:2]C=C2F
broken C3-H4; formed C1-C3, C2-H4
ΔE +31 kJ/mol

FC1=[C:2](C[CH3:1])OC[CH:3]=C1>>FC1=C[CH2:3]CO[C:2]12C[CH2:1]2
broken C1-H4; formed C1-C2, C3-H4
ΔE +36 kJ/mol


C[C@:1]12CC[C:2](=O)[C@H:3]1[S:4]2>>C[C:1]1=[CH:3][S:4][C:2](=O)CC1
broken C1-S4, C2-C3; formed C2-S4
ΔE -12 kJ/mol

C[C@:1]12CCC(=O)[C@H:2]1[S:3]2>>C[C:1]1=[C:2]([SH:3])C(=O)CC1
broken C1-S3, C2-H4; formed S3-H4
ΔE -25 kJ/mol

O=C1CC[C@@:2]2([CH3:1])[C@@H]1[S:3]2>>O=C1CC[C:2](=[CH2:1])C1[SH:3]
broken C1-H4, C2-S3; formed S3-H4
ΔE +35 kJ/mol

C[C@@:1]12[C@@H](C(=O)C[CH2:2]1)[S:3]2>>C[C:1]1=[CH:2]CC(=O)C1[SH:3]
broken C1-S3, C2-H4; formed S3-H4
ΔE +19 kJ/mol

C[C@]12C[CH2:1]C(=[O:2])[C@H]1S2>>C[C@]12C[CH:1]=C([OH:2])[C@H]1S2
broken C1-H3; formed O2-H3
ΔE +57 kJ/mol

C1C[C@:2]2([CH3:1])S[C@@H:4]2C1=[O:3]>>C1C[C:2](=[CH2:1])S[CH:4]=C1[OH:3]
broken C1-H5, C2-C4; formed O3-H5
ΔE +62 kJ/mol


CC/C(=N/[NH2:1])[CH:2](C)[O:3]CF>>CC/C(N=[NH:1])=[CH:2]\C.FC[OH:3]
broken N1-H4, C2-O3; formed O3-H4
ΔE +87 kJ/mol

CC/C(=N/[NH2:1])[CH:2](C)[O:3]CF>>CC/C(N=[NH:1])=[CH:2]/C.FC[OH:3]
broken N1-H4, C2-O3; formed O3-H4
ΔE +89 kJ/mol